Calculated reaction path (electronic energies, gas phase; machine-learned potential, ±1.3 kcal/mol)

CCCNC(S)=C=S → CCCNC([S-])=C=[SH+] ([1,4] hydrogen shift)

Start (Å)
C 0.731 2.292 0.093
C 0.704 0.804 -0.221
C -0.679 0.341 -0.655
N -0.787 -1.091 -0.935
C -0.575 -1.938 0.173
S -1.796 -2.019 1.448
C 0.444 -2.770 0.288
S 1.621 -3.791 0.370
H 1.726 2.616 0.391
H 0.434 2.882 -0.774
H 0.045 2.531 0.907
H 1.014 0.230 0.655
H 1.422 0.575 -1.013
H -1.413 0.575 0.120
H -0.992 0.872 -1.555
H -0.192 -1.364 -1.707
H -1.227 -1.147 2.293

Saddle point (Å), 22.4 kcal/mol above the start
C -0.052 2.643 0.037
C 0.499 1.235 -0.131
C -0.567 0.292 -0.667
N -0.083 -1.071 -0.806
C -0.037 -1.986 0.134
S -0.678 -1.733 1.693
C 0.618 -3.257 -0.295
S 1.110 -4.196 0.943
H 0.714 3.319 0.410
H -0.415 3.040 -0.911
H -0.881 2.653 0.745
H 0.858 0.850 0.824
H 1.349 1.239 -0.816
H -1.430 0.272 0.000
H -0.909 0.618 -1.650
H 0.325 -1.391 -1.678
H 0.056 -2.931 2.043

Product (Å), +15.1 kcal/mol from the start
C -0.044 2.626 0.086
C 0.438 1.189 -0.036
C -0.608 0.324 -0.724
N -0.209 -1.067 -0.837
C -0.291 -1.966 0.154
S -1.002 -1.712 1.635
C 0.281 -3.256 -0.220
S 1.309 -3.961 0.820
H 0.678 3.244 0.616
H -0.212 3.071 -0.894
H -0.985 2.667 0.637
H 0.635 0.772 0.953
H 1.370 1.143 -0.602
H -1.541 0.358 -0.161
H -0.803 0.687 -1.731
H 0.155 -1.408 -1.710
H 1.309 -3.111 1.896

Changing bonds at start, saddle and product (Å; atoms numbered as listed): S6–H17 1.34, 1.45, 2.71; S8–H17 4.34, 1.98, 1.37